Calculated reactions, lowest barriers found (gas phase, electronic energies; relative to separate molecules; products apart, ions in contact; closed-shell steps only; from a machine-learned potential)

ClOC1=CC1.O=C1NCOO1

| product | barrier (eV) | reaction energy (eV) | kind |
|---|---|---|---|
| O[C@@]1([C@@H]2C=C2OCl)NCOO1 | 1.46 ± 0.03 | -0.03 ± 0.03 | addition |

C=CO/C=C/CN=O

| product | barrier (eV) | reaction energy (eV) | kind |
|---|---|---|---|
| C=CO/C=C/C=[NH+]\[O-] | 1.74 ± 0.02 | -0.59 ± 0.02 | [1,2] hydrogen shift |
| C=COC1CC=NO1 | 2.39 ± 0.03 | -1.46 ± 0.02 |  |
| C=CO/C=C/C=N/O | 2.50 ± 0.02 | -0.88 ± 0.02 | [1,3] hydrogen shift |
| C#CCN=O.CC=O | 2.74 ± 0.02 | 0.91 ± 0.02 | loss of acetaldehyde |
| C=CC(C=O)CN=O | 3.05 ± 0.02 | -0.63 ± 0.02 | [1,3] shift of a group |

C[C@@](O)(C1CC1)[C@@H]1CN1

| product | barrier (eV) | reaction energy (eV) | kind |
|---|---|---|---|
| CC(O)(CC=N)C1CC1 | 2.86 ± 0.09 | -0.72 ± 0.03 |  |
| C=C(C1CC1)C1CN1.O | 3.10 ± 0.03 | 0.75 ± 0.03 | loss of water |
| C/C(=C1\CN1)C1CC1.O | 3.36 ± 0.03 | 1.05 ± 0.03 | loss of water |

CN(C#[NH+])C(C)(C)C

| product | barrier (eV) | reaction energy (eV) | kind |
|---|---|---|---|
| CC(=N)[N+](C)=C(C)C | 2.94 ± 0.02 | -0.62 ± 0.02 |  |
| C.CC(C)=[N+](C)C#N | 3.29 ± 0.02 | 0.71 ± 0.02 | loss of methane |

C=C(C)/C(=N\O)OCC

| product | barrier (eV) | reaction energy (eV) | kind |
|---|---|---|---|
| CCOC(N=O)=C(C)C | 1.55 ± 0.03 | 0.64 ± 0.03 | [1,5] hydrogen shift |
| C=C.C=C(C)C(=O)NO | 2.17 ± 0.03 | 0.41 ± 0.03 | loss of ethylene |
| CCOC1=NOC1(C)C | 2.87 ± 0.03 | 0.21 ± 0.03 |  |

CPCCOCC=O

| product | barrier (eV) | reaction energy (eV) | kind |
|---|---|---|---|
| C=CO.CPCC=O | 2.52 ± 0.02 | 0.31 ± 0.02 |  |
| CP1CCOCCO1 | 2.74 ± 0.03 | -0.92 ± 0.02 |  |
| C=C.CPOCC=O | 2.74 ± 0.03 | 0.49 ± 0.02 | loss of ethylene |
| C=CPC.O=CCO | 2.90 ± 0.02 | 0.58 ± 0.02 |  |
| CPCCO/C=C/O | 3.07 ± 0.02 | 0.40 ± 0.02 | [1,3] hydrogen shift |
| C=COCC=O.CP | 3.20 ± 0.03 | 1.01 ± 0.02 |  |